Reactions found by calculation (gas phase, no zero-point energy; relative to separate molecules; products apart, ions in contact; closed-shell steps only; from a machine-learned potential)

O[BH2:3].c1c[c:2](C2CC2)nc[cH:1]1>>O[BH:3][C@@H:1]1C=C[C@@H:2](C2CC2)N=C1
broken B3-H4; formed C1-B3, C2-H4
barrier 1.72 ± 0.04 eV; ΔE +0.19 ± 0.03 eV

O[BH2:3].c1c[cH:2]c(C2CC2)n[cH:1]1>>O[BH:3][CH:1]1C=C[CH2:2]C(C2CC2)=N1
broken B3-H4; formed C1-B3, C2-H4
barrier 1.82 ± 0.03 eV; ΔE -0.11 ± 0.03 eV

B[OH:3].c1c[cH:2]c(C2CC2)n[cH:1]1>>B[O:3][CH:2]1C=C[CH2:1]N=C1C1CC1
broken O3-H4; formed C1-H4, C2-O3
barrier 3.18 ± 0.04 eV; ΔE +0.91 ± 0.03 eV

O=[N+:1](c1ccccn1)[O-:2].O[BH2:3]>>[O-][NH+:1](c1ccccn1)[O:2][BH:3]O
broken B3-H4; formed N1-H4, O2-B3
barrier 1.17 ± 0.03 eV; ΔE -1.58 ± 0.03 eV

O=[N+]([O-])c1n[cH:1]cc[cH:2]1.O[BH2:3]>>O=[N+]([O-])C1=N[CH:1]([BH:3]O)C=C[CH2:2]1
broken B3-H4; formed C1-B3, C2-H4
barrier 1.91 ± 0.03 eV; ΔE -0.08 ± 0.03 eV

B[OH:2].O=[N+](c1ccccn1)[O-:1]>>B[O-:2].O=[N+](c1ccccn1)[OH:1]
broken O2-H3; formed O1-H3
barrier 2.34 ± 0.09 eV; ΔE +2.24 ± 0.09 eV

O=[N+]([O-])c1c[cH:1]cc[n:2]1.O[BH2:3]>>O=[N+]([O-])C1=C[CH:1]([BH:3]O)C=C[NH:2]1
broken B3-H4; formed C1-B3, N2-H4
barrier 2.64 ± 0.03 eV; ΔE -0.24 ± 0.03 eV

O=[C:1](Cc1ccccn1)[OH:2].O[NH2:3]>>O=[C:1](Cc1ccccn1)[NH:3]O.[OH2:2]
broken C1-O2, N3-H4; formed C1-N3, O2-H4
barrier 1.44 ± 0.04 eV; ΔE -0.14 ± 0.04 eV

O=[C:2]([CH2:1]c1ccccn1)[OH:3].[NH2:4][OH:5]>>O=[C:2]=[O:3].[NH3+:4][O-:5].c1ccc([CH3:1])nc1
broken C1-C2, O3-H6, O5-H7; formed C1-H7, H6-N4
barrier 2.25 ± 0.04 eV; ΔE +0.86 ± 0.04 eV

N[OH:3].O=C(O)C[c:1]1nccc[cH:2]1>>N[O:3][C:1]1(CC(=O)O)N=CC=C[CH2:2]1
broken O3-H4; formed C1-O3, C2-H4
barrier 2.70 ± 0.04 eV; ΔE +0.69 ± 0.04 eV

O=C(O)C[c:1]1nccc[cH:2]1.O[NH2:3]>>O=C(O)C[C@@H:1]1N=CC=C[C@H:2]1[NH:3]O
broken N3-H4; formed C1-H4, C2-N3
barrier 3.04 ± 0.04 eV; ΔE +0.49 ± 0.04 eV

N[OH:3].c1ccc(C[C:1]#[CH:2])nc1>>N[O:3][C:1](Cc1ccccn1)=[CH2:2]
broken O3-H4; formed C1-O3, C2-H4
barrier 2.08 ± 0.03 eV; ΔE -1.41 ± 0.03 eV

C#CC[c:2]1cc[cH:1]cn1.N[OH:3]>>C#CC[C@@H:2]1C=C[C@@H:1]([O:3]N)C=N1
broken O3-H4; formed C1-O3, C2-H4
barrier 3.01 ± 0.03 eV; ΔE +0.84 ± 0.03 eV